Computed reactions, easiest found (gas phase, no zero-point energy; reactants and products apart; closed-shell steps only; ±3 kJ/mol)

Reactions of C/N=C/C/C(=N\O)C(O)Cl

| product | barrier (kJ/mol) | reaction energy (kJ/mol) |
|---|---|---|
| C/N=C/C/C(C=O)=N\O.Cl | 178 | +56 |
| C/N=C/C/C(=C/O)N=O.Cl | 225 | +125 |
| C=C(N=O)C(O)Cl.C=NC | 321 | +206 |

---

Reactions of C#Cc1ccncc1.F

| product | barrier (kJ/mol) | reaction energy (kJ/mol) |
|---|---|---|
| C#CC1=CC(F)NC=C1 | 137 | +38 |
| C=C(F)c1ccncc1 | 208 | -111 |
| F/C=C/c1ccncc1 | 227 | -102 |
| C#CC1=CC=NC(F)C1 | 256 | +62 |
| C#CC1(F)C=CN=CC1 | 270 | +100 |
| C#CC1=CC=NCC1F | 279 | +81 |
| C=C=C1C=CN=CC1F | 297 | +82 |
| FC=C=C1C=CN=CC1 | 298 | +91 |
| C#C[C@H]1C=CN=C[C@@H]1F | 300 | +107 |

---

Reactions of O=CCCC(=O)[SiH3]

| product | barrier (kJ/mol) | reaction energy (kJ/mol) |
|---|---|---|
| O=C1CCCO[SiH2]1 | 165 | -149 |
| OC1([SiH3])CC=CO1 | 169 | +18 |
| OC1CC=C([SiH3])O1 | 176 | -11 |
| OC1CCC(=[SiH2])O1 | 216 | +83 |
| O=C1CCC([SiH3])O1 | 244 | -87 |
| O=CCCC(O)=[SiH2] | 245 | +113 |
| O=CC/C=C(\O)[SiH3] | 287 | +14 |

---

Reactions of CC(=O)Nc1cccc(CCl)c1

| product | barrier (kJ/mol) | reaction energy (kJ/mol) |
|---|---|---|
| CC(=O)/N=C1\C=CC=C(CCl)C1 | 341 | +134 |
| CC(=O)/N=C1\C=C(CCl)C=CC1 | 343 | +136 |
| C.O=C=Nc1cccc(CCl)c1 | 351 | +62 |